Isomers, calculated energies in kJ/mol (electronic energies, gas phase; best shapes found; machine-learned potential, ±2 kJ/mol)

isomer,energy
C/C(N)=C(\O)C(N)=O,0
C/C(N)=C(/O)C(=N)O,65
C=C(N)/C(O)=C(\N)O,115
C=C(N)/C(O)=C(\[NH3+])[O-],191
NC1(O)CC([NH3+])=C1[O-],285

---

isomer,energy
C/C(F)=N/C/N=N\O,0
C/C(F)=N\CNN=O,0
C=NC(C)(F)NN=O,16
C=C(F)NC/N=N/O,36
CC1(F)NCN1N=O,47
C/C(F)=[NH+]\C/N=N\[O-],158
C=[NH+]C(C)(F)/N=N/[O-],162